Isomers by computed energy, kcal/mol (gas phase, no zero-point energy; best shapes found; machine-learned potential, ±0.2 kcal/mol)

CC(C)=C(C)C  0.0
C=C(C)C(C)C  0.6
CC1CC1(C)C  6.9